Partners for C[Si](C)(C)CF: lowest computed barriers found (gas phase, no zero-point energy; reactants and products apart; closed-shell steps only; machine-learned potential, ±0.6 kcal/mol)

methylborane: CBC[Si](C)(C)CF.[H][H], barrier 20.6 kcal/mol, ΔE -2.3 kcal/mol
isoprene: C=CC1(C)CC1.C[Si](C)(C)F, barrier 42.1 kcal/mol, ΔE -45.2 kcal/mol
N,N-dimethylvinylamine: CC(C[Si](C)(C)CF)N(C)C, barrier 64.0 kcal/mol, ΔE -16.2 kcal/mol
hydrogen chloride: C.C[Si](C)(Cl)CF, barrier 35.2 kcal/mol, ΔE -28.5 kcal/mol
formonitrile oxide: C[Si](C)(C)C(F)/C=N\O, barrier 42.9 kcal/mol, ΔE -36.3 kcal/mol